Loss of nitrogen, calculated reaction energy and barrier (electronic energies, gas phase; products apart; closed-shell steps only)

(reaction energy, barrier; eV)
NC1CCON=N1>>N#N.N=CCCO  -2.76 ± 0.02  0.47 ± 0.02
CC(C)(/C=C(/N)Cl)N=N>>CC(C)=CC(N)Cl.N#N  -2.42 ± 0.03  0.69 ± 0.03
NC#C/N=N\C(=O)C1NCS1>>N#N.NC#CC(=O)C1NCS1  -2.83 ± 0.03  1.77 ± 0.03
N=N[C@H]1OCC[C@H](O)O1>>N#N.[CH]OCCC(O)O  0.59 ± 0.03  2.07 ± 0.03
CC1=CN=NC1>>CC1=CC1.N#N  0.03 ± 0.02  2.67 ± 0.09
O=C(O)c1conn1>>N#N.O=C(O)C#CO  -0.48 ± 0.02  2.89 ± 0.03